Calculated reaction path (electronic energies, gas phase; from a machine-learned potential, ±0.8 kcal/mol)

CNC/C(O)=C\C(C)(C)P → C=C(O)CC(C)(C)P.C=N

Reactant (Å):
C 1.19 -2.58 1.49
N 0.34 -2.86 0.33
C 0.13 -1.67 -0.50
C -0.92 -0.81 0.17
O -1.89 -1.56 0.77
C -1.06 0.53 0.21
C -0.28 1.66 -0.40
C -0.08 2.74 0.68
C 1.09 1.32 -0.99
P -1.27 2.47 -1.77
H 2.17 -2.17 1.22
H 0.68 -1.85 2.12
H 1.33 -3.49 2.06
H 0.75 -3.59 -0.23
H -0.26 -2.00 -1.46
H 1.05 -1.12 -0.67
H -1.51 -2.45 0.83
H -1.94 0.85 0.74
H 0.56 2.35 1.47
H 0.39 3.63 0.26
H -1.03 3.03 1.13
H 1.01 0.63 -1.84
H 1.74 0.88 -0.24
H 1.56 2.23 -1.35
H -2.50 2.54 -1.08
H -1.62 1.28 -2.46

Transition state (Å), 58.3 kcal/mol above it:
C 0.87 -1.56 1.54
N 0.85 -2.49 0.54
C -0.31 -1.83 -1.05
C -1.21 -1.04 -0.37
O -2.32 -1.64 0.18
C -0.84 0.14 0.30
C -0.04 1.31 -0.22
C 0.37 2.17 0.98
C 1.22 0.96 -1.01
P -1.08 2.40 -1.33
H 1.80 -1.02 1.73
H 0.08 -0.56 1.15
H 0.32 -1.84 2.43
H 1.68 -2.37 -0.03
H -0.62 -2.80 -1.41
H 0.50 -1.37 -1.60
H -2.27 -2.58 0.03
H -1.60 0.46 1.01
H 1.04 1.62 1.63
H 0.88 3.08 0.66
H -0.50 2.46 1.57
H 1.00 0.52 -1.98
H 1.85 0.26 -0.45
H 1.81 1.86 -1.19
H -2.24 2.43 -0.51
H -1.58 1.37 -2.16

Product (Å), at +11.8 kcal/mol:
C -0.86 -3.38 2.10
N -0.58 -4.12 1.11
C 0.59 -1.62 -1.00
C -0.25 -0.84 -0.31
O -1.59 -1.08 -0.23
C 0.14 0.37 0.47
C 0.21 1.71 -0.31
C 0.47 2.82 0.72
C 1.34 1.69 -1.33
P -1.35 2.17 -1.22
H -0.43 -2.39 2.26
H 1.13 0.20 0.90
H -1.57 -3.74 2.84
H 0.09 -3.64 0.51
H 0.24 -2.47 -1.58
H 1.65 -1.39 -1.02
H -1.80 -1.89 -0.70
H -0.56 0.48 1.29
H 1.38 2.60 1.28
H 0.59 3.78 0.23
H -0.35 2.90 1.43
H 1.20 0.90 -2.06
H 2.30 1.52 -0.82
H 1.40 2.64 -1.86
H -2.28 1.75 -0.24
H -1.48 0.98 -1.98

Bond lengths, start to saddle to product (Å; atoms in order): C1-H12 1.09, 1.33, 4.27; N2-C3 1.46, 2.07, 3.48; C6-H12 3.51, 1.43, 1.09


CN[C@]12N=N/C(=N/OC)[C@H]1O2 → C/N=C1N=N/C(=N/OC)C\1O

Reactant (Å):
C 0.16 -3.54 -1.04
N 0.65 -2.17 -1.19
C -0.02 -1.24 -0.40
N -1.44 -1.03 -0.76
N -1.81 0.13 -0.44
C -0.71 0.86 0.13
N -0.90 2.09 0.42
O 0.25 2.64 0.94
C -0.01 4.01 1.27
C 0.46 -0.03 0.23
O 0.13 -1.20 1.03
H -0.90 -3.56 -1.31
H 0.28 -3.92 -0.03
H 0.70 -4.18 -1.74
H 1.64 -2.11 -1.04
H -0.33 4.55 0.39
H 0.93 4.40 1.63
H -0.77 4.07 2.04
H 1.48 0.33 0.25

Transition state (Å), 21.4 kcal/mol above it:
C -0.07 -3.56 -1.12
N 0.61 -2.31 -0.82
C 0.06 -1.14 -0.75
N -1.29 -0.94 -1.11
N -1.65 0.21 -0.69
C -0.60 0.86 -0.03
N -0.89 2.00 0.49
O 0.23 2.57 1.02
C -0.13 3.81 1.63
C 0.69 0.04 -0.05
O 1.12 -0.44 1.12
H -0.99 -3.34 -1.64
H -0.28 -4.09 -0.20
H 0.58 -4.17 -1.75
H 1.52 -2.33 -0.37
H -0.43 4.54 0.88
H 0.77 4.15 2.14
H -0.93 3.66 2.35
H 1.43 0.56 -0.70

Product (Å), at -16.8 kcal/mol:
C -0.31 -3.56 -1.35
N 0.45 -2.45 -0.80
C -0.11 -1.33 -0.64
N -1.50 -1.01 -0.92
N -1.76 0.16 -0.52
C -0.62 0.78 0.06
N -0.75 1.99 0.45
O 0.44 2.48 0.92
C 0.24 3.82 1.37
C 0.56 -0.14 0.00
O 1.06 -0.44 1.28
H -1.32 -3.30 -1.65
H -0.34 -4.34 -0.59
H 0.24 -3.96 -2.20
H 1.53 -1.28 1.19
H -0.14 4.43 0.56
H 1.22 4.16 1.68
H -0.45 3.83 2.21
H 1.34 0.27 -0.65

Changing bonds at start, saddle and product (Å; atoms numbered as listed): N2-H15 1.01, 1.02, 2.56; C3-O11 1.44, 2.26, 2.42; O11-H15 2.72, 2.44, 0.96


CC[C@@H](C)C1=N[C@H]1N → CCC(C)C(=N)C=N

Reactant (Å):
C 1.86 1.15 1.20
C 0.85 0.02 1.39
C 0.56 -0.74 0.09
C -0.40 -1.90 0.35
C -0.04 0.18 -0.91
N 0.13 0.61 -2.08
C -1.13 1.03 -1.29
N -2.41 0.53 -1.64
H 2.81 0.76 0.83
H 2.05 1.67 2.14
H 1.51 1.88 0.48
H 1.22 -0.69 2.12
H -0.09 0.42 1.78
H 1.50 -1.11 -0.33
H -1.35 -1.54 0.74
H 0.03 -2.59 1.08
H -0.59 -2.46 -0.57
H -1.15 2.07 -0.99
H -2.36 -0.45 -1.90
H -2.81 1.04 -2.41

Transition state (Å), 29.8 kcal/mol above it:
C 1.65 1.34 0.85
C 0.78 0.17 1.27
C 0.54 -0.85 0.15
C -0.32 -2.01 0.65
C -0.10 -0.24 -1.09
N 0.28 -0.32 -2.29
C -1.28 0.64 -0.90
N -2.05 0.90 -1.92
H 2.62 0.99 0.50
H 1.82 2.03 1.68
H 1.20 1.90 0.03
H 1.25 -0.36 2.11
H -0.18 0.53 1.65
H 1.51 -1.23 -0.19
H -1.32 -1.66 0.91
H 0.12 -2.46 1.53
H -0.42 -2.77 -0.12
H -1.43 1.26 -0.02
H -1.76 0.42 -2.78
H -2.74 1.62 -1.92

Product (Å), at -20.1 kcal/mol:
C 1.76 1.31 0.60
C 0.82 0.26 1.17
C 0.42 -0.81 0.15
C -0.47 -1.87 0.79
C -0.25 -0.21 -1.06
N 0.23 -0.39 -2.22
C -1.51 0.58 -0.84
N -2.07 1.16 -1.82
H 2.64 0.84 0.18
H 2.07 2.02 1.36
H 1.28 1.88 -0.20
H 1.29 -0.24 2.01
H -0.08 0.74 1.58
H 1.32 -1.28 -0.22
H -1.40 -1.45 1.17
H 0.04 -2.34 1.63
H -0.73 -2.66 0.07
H -1.91 0.62 0.18
H -0.37 0.08 -2.90
H -2.91 1.65 -1.53

Bond lengths, start to saddle to product (Å; atoms in order): N6-C7 1.55, 2.30, 2.43; N8-H19 1.01, 1.02, 2.28; N6-H19 2.71, 2.23, 1.02